Loss of carbon monoxide: 6 computed examples (gas phase, electronic energies; products apart; closed-shell steps only)

(barrier, reaction energy; kcal/mol)
C#CN1COCC1C(=O)Br>>C#CN1COCC1Br.[C-]#[O+]  41.1 ± 0.9  6.8 ± 0.7
NC#CC(O)=C=O>>NC=C=C=O.[C-]#[O+]  55.0 ± 0.5  -30.9 ± 0.5
C[C@H]1C[C@@]1(C#N)C(=O)Cl>>C=C(C#N)C(C)Cl.[C-]#[O+]  76.3 ± 0.7  3.5 ± 0.6
C=CC(OC(=O)CN(C)C)C(=O)OC>>C=CC(OC)OC(=O)CN(C)C.[C-]#[O+]  101.3 ± 1.0  19.9 ± 1.0
C[C@H]1C[C@@]1(C#N)C(=O)Cl>>C[C@H]1C[C@]1(Cl)C#N.[C-]#[O+]  91.6 ± 0.6  14.7 ± 0.6
C=CCOC(=O)COC(C)=O>>C=CCOC(=O)COC.[C-]#[O+]  111.3 ± 0.5  29.6 ± 0.4